Isomers, calculated energies in kJ/mol (gas phase, no zero-point energy; best shapes found; from a machine-learned potential, ±3 kJ/mol)

isomer,energy
CC(C=S)c1ccccc1,0
S=CCCc1ccccc1,3
S[C@@H]1C[C@@H]1c1ccccc1,35
S=CC/C=C1/C=CC=CC1,128
S=CC[C@H]1[C@@H]2C=CC=C[C@@H]21,155

isomer,energy
C/C=C/c1ccc(N)cc1,0
C=CCc1ccc(N)cc1,20
Nc1ccc(C2CC2)cc1,42
C=C/C=C1/C=CC(N)=CC1,123
N=C1C=CC(C2CC2)C=C1,149
N=C1C=CC(C2CC2)=CC1,153
N[C@H]1C=C[C@@]2(C=C1)[C@@H]1C[C@@H]12,277
NC12C=CC(=CCC1)C=C2,280

isomer,energy
S=C(Cl)C1=C2NC21,0
ClC1=C2C=[NH+][C-]2S1,52
SC(Cl)=C1[C]N[C]1,153

isomer,energy
NC([SiH3])Cc1ccccc1,0
N[C@@H]1CC2=CCC=C[C@H]2[SiH2]1,56
[SiH3][C@@H]1C[C@H]2C=CC=C[C@@H]2N1,122
N[C@@H]1CC2=C[C@@H](C=CC2)[SiH2]1,197